Ring opening, calculated (gas phase, no zero-point energy; closed-shell steps only; from a machine-learned potential)

(barrier, reaction energy; kcal/mol)
CC1(O)O/C1=C(\N)F → C/C(O)=C(\[O-])C(=[NH2+])F: 13 ± 1, -10 ± 1
CBC1C=C/C1=N\COC → CB/C=C\C=C=NCOC: 16 ± 1, -7 ± 1
C=C1CC2=C1OC2Cl → C=C=C1OC(Cl)C1=C: 33 ± 1, -37 ± 1
C#C/N=C(\C)C1CN1 → C#C/N=C(\C)[CH-][NH+]=C: 41 ± 1, +6 ± 1
C[C@H]1S[C@]1(C)C=O → C/C=[S+]\C(C)=C\[O-]: 46 ± 1, +34 ± 1
O=C(F)C(=O)C1=CNSC1 → C=C(/C=[NH+]/[S-])C(=O)C(=O)F: 59 ± 2, +21 ± 1